Loss of hydrogen chloride: 13 computed examples (gas phase, electronic energies; relative to separate molecules; closed-shell steps only; machine-learned potential)

(barrier; kcal/mol)
C/C(O)=C(\C)Cl.C[C@@H](O)[C@@H](N)Cl>>C=C(O)C(C)Cl.CC(O)C=N.Cl  33 ± 1
CC/C(C)=C(\CC)C(C)(C)Cl>>C=C(CC)C(CC)=C(C)C.Cl  36 ± 1
C[C@@]1(S)N(N)[C@@]1(N)Cl>>CC1(S)C(=N)N1N.Cl  37 ± 1
C[C@@]1(Cl)C=C(Br)OOC[C@H]1[SiH3]>>C=C1C=C(Br)OOCC1[SiH3].Cl  37 ± 1
C=CC(C)(Cl)C(=C)S>>C=CC(=C)C(=C)S.Cl  47 ± 1
C=C[C@@H]1O[C@](F)(Cl)CN1C>>C=CC1OC(F)=CN1C.Cl  48 ± 1
ClC1C=CN1>>C1=CN=C1.Cl  49 ± 1
OC1=NCCCC1(F)Cl>>Cl.OC1=NCCC=C1F  56 ± 1
OC1=NCCCC1(F)Cl>>Cl.OC1=C(F)CCC=N1  56 ± 1
C/N=C(\CCl)CBr>>C=NC(=C)CBr.Cl  56 ± 1
C=N/C(F)=C(/C)C(=C)Cl>>C#C/C(C)=C(/F)N=C.Cl  63 ± 1
C[C@]1(Cl)C[C@@]1(C)N>>CC1=CC1(C)N.Cl  68 ± 1
CS[SiH2]C(C)Cl>>C/C=[SiH]/SC.Cl  75 ± 2